Retro-[2+2] cycloaddition, calculated (electronic energies, gas phase; products apart; closed-shell steps only)

(barrier, reaction energy; kcal/mol)
- CN1CSC1C=C=N → C=NC.N=C=CC=S: 56 ± 2, 11 ± 1
- N[C@@]1(N=O)C(=S)N[C@@H]1O → N/C(=C/O)N=O.N=C=S: 37 ± 1, 5 ± 1
- CN1CC(=S)C2OCN21 → C=O.CN1CC(=S)C=N1: 41 ± 1, -12 ± 1
- CP(C=O)[C@@]12CO[C@@H]1C2 → C=O.CP(C=O)C1=CC1: 69 ± 2, 28 ± 1
- C=C(C)[C@@H](C)P1[C@H](Cl)O[C@@H]1C → C=C(C)C(C)/P=C/Cl.CC=O: 60 ± 1, 14 ± 1
- CN1[C@@H](N)C(=S)[C@@H]1Cl → C/N=C\Cl.NC=C=S: 44 ± 1, 23 ± 1
- N#CC#CSN1CC(Cl)O1 → C=NSC#CC#N.O=CCl: 26 ± 2, -31 ± 1
- CC1(N)CSC1=O → C=C(C)N.O=C=S: 53 ± 1, -1 ± 1
- C=C(C)[C@@]1(C)CP[C@@H]1C → C=C(C)C(=C)C.CC=P: 66 ± 2, 25 ± 1
- CC(=O)N1N(C)CC1(C)F → C=NC.CC(=O)/N=C(/C)F: 50 ± 2, -4 ± 1